Isomers by computed energy, eV (gas phase, electronic energies; best shapes found; ±0.02 eV)

C=C(N)N/C(C)=N\C  0.00
C=C(C(C)=N)N(C)N  1.15
C#CC(C)(N)N(C)N  2.13
C=C1NC1(C)N(C)N  2.32

---

N#CC1COC(=S)N1  0.00
N#CC1COC(S)=N1  0.31
N#CC(CO)N=C=S  0.40
N#CC(C=O)NC=S  0.43
COC(=S)/N=C\C#N  0.97